Loss of carbon monoxide: 5 computed examples (gas phase, electronic energies; products apart; closed-shell steps only; from a machine-learned potential)

barrier, reaction energy in kJ/mol
N#CC(N)=O → N#CN.[C-]#[O+]: 364 ± 2, 62 ± 1
CC(=O)C1(F)COC1=O → CC(=O)C(F)C=O.[C-]#[O+]: 326 ± 9, 22 ± 3
CC1(C)CS[SiH2]C1=O → CC1(C)CS[SiH2]1.[C-]#[O+]: 201 ± 2, 52 ± 2
CCC(S)C(=C=O)C=S → CC[C@H]1S[C@H]1C=S.[C-]#[O+]: 231 ± 3, 17 ± 3
CCC1(CN)COC1=O → CCC1(CN)CO1.[C-]#[O+]: 356 ± 3, 114 ± 3